Calculated barriers (electronic energies, gas phase; closed-shell steps only; from a machine-learned potential)

Reactant: CCC(C)([SiH3])C(O)O
Product: CC/C(C)=C/O.O[SiH3]
Barrier: 37.5 ± 0.6 kcal/mol

Reactant: CCC(C)([SiH3])C(O)O
Product: CCC(C)([SiH3])C=O.O
Barrier: 45.0 ± 0.6 kcal/mol

Reactant: CCC(C)([SiH3])C(O)O
Product: CCC(C)[SiH3].O=CO
Barrier: 78.0 ± 0.6 kcal/mol

Reactant: CCC(C)([SiH3])C(O)O
Product: CC[C@@H](C)[C@@H](O)O[SiH3]
Barrier: 78.9 ± 0.6 kcal/mol

Reactant: BCC(C)C(=C)S
Product: C[C@@H]1CBC[C@H]1S
Barrier: 12.8 ± 0.5 kcal/mol

Reactant: BCC(C)C(=C)S
Product: C[C@@H]1CB[C@@]1(C)S
Barrier: 16.8 ± 0.5 kcal/mol

Reactant: BCC(C)C(=C)S
Product: BCC(C)C(C)=S
Barrier: 55.2 ± 0.5 kcal/mol

Reactant: BCC(C)C(=C)S
Product: B=C.C/C=C(\C)S
Barrier: 67.0 ± 0.5 kcal/mol

Reactant: COC(=C=O)SC
Product: COC([O-])=C=[S+]C
Barrier: 36.2 ± 0.5 kcal/mol

Reactant: COC(=C=O)SC
Product: C=O.CSC#CO
Barrier: 66.5 ± 0.5 kcal/mol

Reactant: CP1S[C@@H](S)[C@]1(F)SC#N
Product: CP=S.N#CS/C(F)=C/S
Barrier: 41.3 ± 2.2 kcal/mol

Reactant: CP1S[C@@H](S)[C@]1(F)SC#N
Product: CP1SC(S)=C1F.N=C=S
Barrier: 41.3 ± 0.7 kcal/mol

Reactant: CP1S[C@@H](S)[C@]1(F)SC#N
Product: CP(S)C(F)(C=S)SC#N
Barrier: 45.5 ± 0.7 kcal/mol

Reactant: CP1S[C@@H](S)[C@]1(F)SC#N
Product: CP1SC(S)=C1F.N#CS
Barrier: 54.8 ± 0.8 kcal/mol

Reactant: CCCC(=O)C(=O)C[N+](=O)[O-]
Product: C=[N+]([O-])OC(=O)C(=O)CCC
Barrier: 47.5 ± 0.8 kcal/mol

Reactant: CCCC(=O)C(=O)C[N+](=O)[O-]
Product: C=[N+]([O-])OC(=O)CCC.[C-]#[O+]
Barrier: 55.2 ± 0.8 kcal/mol

Reactant: CCCC(=O)C(=O)C[N+](=O)[O-]
Product: CCCC(=O)C(=O)/C=[N+](/[O-])O
Barrier: 56.8 ± 0.8 kcal/mol

Reactant: CCCC(=O)C(=O)C[N+](=O)[O-]
Product: CCCC(=O)C(=O)/C=[N+](\[O-])O
Barrier: 58.9 ± 0.8 kcal/mol

Reactant: CCCC(=O)C(=O)C[N+](=O)[O-]
Product: CC/C=C1/O[N+]([O-])(O)CC1=O
Barrier: 59.3 ± 0.8 kcal/mol

Reactant: CCCC(=O)C(=O)C[N+](=O)[O-]
Product: CC/C=C(\[O-])C(=O)C[N+](=O)O
Barrier: 60.5 ± 2.1 kcal/mol

Reactant: CCCC(=O)C(=O)C[N+](=O)[O-]
Product: CCCC(=O)C(=O)CON=O
Barrier: 66.1 ± 0.8 kcal/mol

Reactant: CCOP(C)CC
Product: C=PCC.CCO
Barrier: 61.8 ± 0.5 kcal/mol

Reactant: CCOP(C)CC
Product: C=C.CCP(C)O
Barrier: 67.4 ± 0.5 kcal/mol

Reactant: CCOP(C)CC
Product: C.CCP1CCO1
Barrier: 102.7 ± 0.5 kcal/mol

Reactant: C=NC(C)(F)C(=O)F
Product: C=NC(=C)C(=O)F.F
Barrier: 54.4 ± 0.6 kcal/mol

Reactant: C=NC(C)(F)C(=O)F
Product: C#N.C/C(F)=C(\O)F
Barrier: 61.6 ± 0.6 kcal/mol

Reactant: C=NC(C)(F)C(=O)F
Product: C#N.C/C(F)=C(/O)F
Barrier: 62.5 ± 0.6 kcal/mol

Reactant: C=NC(C)(F)C(=O)F
Product: CC1(F)N=CC1=O.F
Barrier: 76.1 ± 0.6 kcal/mol

Reactant: C=NC(C)(F)C(=O)F
Product: C=NC(C)(F)F.[C-]#[O+]
Barrier: 92.0 ± 0.6 kcal/mol

Reactant: CN1[C@H](ON)[C@@H]1S
Product: CNC(C=S)ON
Barrier: 31.6 ± 0.5 kcal/mol